Lowest calculated barriers found (gas phase, electronic energies; reactants and products apart; closed-shell steps only)

reaction, reaction energy, barrier (kJ/mol)
COC(S)N(C)C(C)C >> COC([S-])[NH+](C)C(C)C  +49 ± 3  104 ± 3
COC(S)N(C)C(C)C >> CC(C)N(C)C=S.CO  -14 ± 3  140 ± 3
COC(S)N(C)C(C)C >> CC(C)/N=C\S.COC  +52 ± 3  395 ± 3
CO[C@@H](Cl)[C@]1(C)C[Si@@H](C)C1 >> C=C(C[SiH](C)C)C(Cl)OC  -2 ± 3  276 ± 9
CO[C@@H](Cl)[C@]1(C)C[Si@@H](C)C1 >> COC(Cl)C(C)(C)/C=[SiH]/C  +110 ± 3  411 ± 3
C=C(C)[C@@H](C)[C@H](C)[C@@](O)(F)Cl >> C=C(C)[C@@H](C)[C@H](C)C(=O)F.Cl  -3 ± 3  157 ± 3
C=C(C)[C@@H](C)[C@H](C)[C@@](O)(F)Cl >> C=C(C)C(C)/C(C)=C(\O)F.Cl  +93 ± 3  176 ± 3
C=C(C)[C@@H](C)[C@H](C)[C@@](O)(F)Cl >> C=C(C)[C@@H](C)[C@H](C)C(=O)Cl.F  +6 ± 3  180 ± 3
C=C(C)[C@@H](C)[C@H](C)[C@@](O)(F)Cl >> C=C(C)C(C)CC.O=C(F)Cl  +46 ± 3  367 ± 3
C=C(C)[C@@H](C)[C@H](C)[C@@](O)(F)Cl >> C=CC(=C)C.CCC(O)(F)Cl  +77 ± 3  466 ± 3
C=C(C)[C@@H](C)[C@H](C)[C@@](O)(F)Cl >> C=CC(C)C(=C)C.OC(F)Cl  +118 ± 3  472 ± 3
C=C(C)[C@@H](C)[C@H](C)[C@@](O)(F)Cl >> C#CC.CC[C@H](C)[C@@](O)(F)Cl  +144 ± 3  494 ± 3
COC(C)=C=C=C1CC1 >> C=O.CC#CC=C1CC1  +28 ± 2  207 ± 2
COC(C)=C=C=C1CC1 >> C=C(C#CC1CC1)OC  -62 ± 2  241 ± 2
COC(C)=C=C=C1CC1 >> C=C=C=C=C1CC1.CO  +131 ± 2  343 ± 2
C=c1nnn(C)c1=C=N.CC1N2CN1C2 >> Cn1nnc(CCC2N3CN2C3)c1C=N  -256 ± 4  144 ± 9
C=CC(O)CC1=CC1 >> C=C1CC1C/C=C/O  -65 ± 1  133 ± 1
C=CC(O)CC1=CC1 >> C=C1CC1C/C=C\O  -65 ± 1  160 ± 1
C=CC(O)CC1=CC1 >> C=C1CC1.C=CC=O  -2 ± 1  162 ± 1
C=CC(O)CC1=CC1 >> C[C@@H]1[C@@H](O)CC12C=C2  +9 ± 1  278 ± 1
C=CC(O)CC1=CC1 >> O[C@@H]1C=C2C[C@H]2CC1  -95 ± 1  289 ± 1
C=CC(O)CC1=CC1 >> C[C@@H]1[C@H](O)[C@H]1C1=CC1  +21 ± 1  295 ± 2